Calculated barriers (gas phase, no zero-point energy; closed-shell steps only; from a machine-learned potential)

From C=CCCC(O)NC
  C=CCCC=O.CN   barrier 39.1 ± 0.6 kcal/mol
  C=CCC/C=N/C.O   barrier 51.5 ± 0.6 kcal/mol
  CN[C@H]1CC[C@@H](C)O1   barrier 54.5 ± 0.6 kcal/mol
  C=CC/C=C/NC.O   barrier 56.3 ± 0.6 kcal/mol
  C=C(O)NC.C=CC   barrier 63.8 ± 2.1 kcal/mol
  C[C@H]1CC[C@H](O)N1C   barrier 79.4 ± 0.6 kcal/mol
  C/N=C/O.C=CCC   barrier 98.7 ± 0.6 kcal/mol
  CNC1(O)CCCC1   barrier 102.5 ± 0.6 kcal/mol
From C[C@H](O)[C@@H](NN)[C@@H](O)F
  C[C@H](O)[C@H](C=O)NN.F   barrier 47.5 ± 0.6 kcal/mol
  C[C@H](O)[C-](N[NH3+])[C@@H](O)F   barrier 63.9 ± 0.6 kcal/mol
  CC(O)CNN.O=CF   barrier 78.9 ± 0.6 kcal/mol
From CNC(O)(C[SiH3])CC1=CC1
  C=C1CC1.CNC(=O)C[SiH3]   barrier 37.0 ± 0.7 kcal/mol
  CN.O=C(C[SiH3])CC1=CC1   barrier 40.3 ± 0.7 kcal/mol
  C/N=C(/O)C[SiH3].C=C1CC1   barrier 45.4 ± 0.8 kcal/mol
  C/N=C(\C[SiH3])CC1=CC1.O   barrier 50.0 ± 0.7 kcal/mol
  C/N=C(/C[SiH3])CC1=CC1.O   barrier 51.2 ± 0.7 kcal/mol
  CN/C(=C\[SiH3])CC1=CC1.O   barrier 52.3 ± 0.7 kcal/mol